Isomers by computed energy, eV (gas phase, electronic energies; best shapes found; ±0.02 eV)

isomer,energy
NC1CSCCN1,0.00
NCC1NCCS1,0.17
N/C=C/SCCN,0.63
N=CCSCCN,0.65
NC1[CH-][SH+]CCN1,2.57